Calculated reactions, lowest barriers found (gas phase, electronic energies; products apart; closed-shell steps only; ±0.6 kcal/mol)

Start: CC(C)(Cl)N(CO)N1NS1
→ C=O.CC(C)(Cl)NN1NS1: Ea = 48 kcal/mol; ΔE = 17 kcal/mol

* * *

Start: CC1=NCOP(N)C1O
→ C=NC(C)/C(O)=[P+](/N)[O-]: Ea = 60 kcal/mol; ΔE = 22 kcal/mol
→ CC(=N/CO)/C(O)=P/N: Ea = 63 kcal/mol; ΔE = 28 kcal/mol
→ C[C@@]12NCOP(N)[C@@H]1O2: Ea = 67 kcal/mol; ΔE = 8 kcal/mol
→ CC1=CP(N)OC=N1.O: Ea = 70 kcal/mol; ΔE = -3 kcal/mol
→ C=C1NCOP(N)C1O: Ea = 70 kcal/mol; ΔE = 4 kcal/mol
→ C/C(CO)=N/COP=N: Ea = 85 kcal/mol; ΔE = 18 kcal/mol
→ C/C=N/COP(=[NH2+])=C[O-]: Ea = 99 kcal/mol; ΔE = 15 kcal/mol

* * *

Start: C=CSC(C)(N)[SiH2]C
→ CC=S.C[SiH2]C(C)=N: Ea = 32 kcal/mol; ΔE = 16 kcal/mol
→ C=CS.C[SiH2]C(C)=N: Ea = 36 kcal/mol; ΔE = 19 kcal/mol
→ C=C(N)[SiH2]C.CC=S: Ea = 38 kcal/mol; ΔE = 17 kcal/mol
→ C=C(N)[SiH2]C.C=CS: Ea = 45 kcal/mol; ΔE = 20 kcal/mol
→ C[SiH2][C@@]1(C)N[C@@H](C)S1: Ea = 70 kcal/mol; ΔE = 1 kcal/mol